Easiest reactions found, calculated (gas phase, no zero-point energy; reactants and products apart; closed-shell steps only; from a machine-learned potential)

reaction, barrier, reaction energy (eV)
CC(=S)CF.FC#CC(F)P >> C=C(CF)S/C(F)=C/C(F)P  0.96 ± 0.03  -2.15 ± 0.03
CC(=S)CF.FC#CC(F)P >> C=C(CF)S/C(=C/F)C(F)P  1.16 ± 0.03  -2.15 ± 0.03
CC/C=C(\C)C(O)[SiH3] >> CCC[C@@]1(C)[SiH2][C@@H]1O  2.38 ± 0.03  0.55 ± 0.03
CC/C=C(\C)C(O)[SiH3] >> C.C=CC(=C)C(O)[SiH3]  3.46 ± 0.09  0.84 ± 0.02
CC=C=C=CCl.FC1CCNN1 >> CCC(=C=CCl)C1(F)CCNN1  2.20 ± 0.09  -1.43 ± 0.04